Calculated relative energies of isomers, kJ/mol (gas phase, electronic energies; best shapes found; machine-learned potential)

| isomer | energy |
|---|---|
| C/C(O)=C/C#CCO | 0 |
| C/C(O)=C\C#CCO | 14 ± 1 |
| CC(O)/C=C1/CC1=O | 64 ± 1 |
| CC(O)/C=C1\CC1=O | 69 ± 1 |
| CC(O)C=C=C1CO1 | 141 ± 1 |

---

| isomer | energy |
|---|---|
| CC1=NC(CC=O)CC1 | 0 |
| C=CC(C)N/C=C\C=O | 73 ± 3 |
| C=CC(C)/N=C/CC=O | 110 ± 3 |
| C[C@H]1[C@@H](C)N1/C=C\C=O | 150 ± 3 |
| C=C/C(C)=N\[C@H]1C[C@H]1O | 163 ± 3 |
| C=C[C-](C)/[NH+]=C/CC=O | 200 ± 3 |

---

| isomer | energy |
|---|---|
| CCC(=S)C(C)C(=O)O | 0 |
| C/C=C(/O)OC(=S)CC | 96 ± 3 |
| C=C[C@]1(O)O[C@@]1(S)CC | 167 ± 3 |

---

| isomer | energy |
|---|---|
| OC(O)(F)c1cc[nH]c1 | 0 |
| OC(O)(F)C1=CC=NC1 | 63 ± 3 |
| OC(O)(F)C1=CCN=C1 | 64 ± 3 |